Computed reactions, easiest found (gas phase, electronic energies; reactants and products apart; closed-shell steps only; machine-learned potential)

CC[Si@H]1C[C@H](Cl)CC[C@@H]1N

| product | barrier (kcal/mol) | reaction energy (kcal/mol) | kind |
|---|---|---|---|
| CC[Si@H]1CC=CC[C@@H]1N.Cl | 49.9 ± 0.7 | +20.3 ± 0.7 | loss of hydrogen chloride |
| CC[Si@H]1C[C@H](CCl)C[C@@H]1N | 72.8 ± 0.7 | +5.5 ± 0.7 |  |
| CCC(Cl)C/[Si](=C/N)CC | 92.1 ± 2.1 | +37.8 ± 0.7 |  |

CO[C@H](N)[C@H](C)[C@](C)(N)S

| product | barrier (kcal/mol) | reaction energy (kcal/mol) | kind |
|---|---|---|---|
| CO[C@H](N)[C@H](C)[C@](C)([NH3+])[S-] | 32.2 ± 0.7 | +16.0 ± 0.7 | [1,3] hydrogen shift |
| CO[C@H](N)[C@H](C)C(C)=N.S | 34.1 ± 0.7 | +11.7 ± 0.7 | loss of hydrogen sulfide |
| CO.C[C@@H](C=N)[C@](C)(N)S | 58.3 ± 0.7 | +16.1 ± 0.7 | loss of methanol |
| C=C(S)[C@@H](C)[C@@H](N)OC.N | 73.4 ± 0.7 | +16.8 ± 0.7 | loss of ammonia |
| COC(N)/C(C)=C(\C)N.S | 74.1 ± 0.7 | +17.3 ± 0.7 | loss of hydrogen sulfide |

BNCC(=C)C.O/N=C(\Cl)N=S

| product | barrier (kcal/mol) | reaction energy (kcal/mol) | kind |
|---|---|---|---|
| BNCC1(C)CSN=C(Cl)N1O | 12.4 ± 2.2 | -48.6 ± 2.2 | [4+2] cycloaddition |
| C=C(C)CNBS/N=C(\Cl)NO | 28.4 ± 2.2 | -56.5 ± 2.2 | addition |
| BNCC(C)(C)C(Cl)(N=O)N=S | 31.5 ± 2.2 | -4.2 ± 2.2 | addition |

C[NH+]([BH2-]C1(Br)C=C1)C1NO1

| product | barrier (kcal/mol) | reaction energy (kcal/mol) | kind |
|---|---|---|---|
| C[NH+]([BH2-]/C(Br)=C\C=N)C=O | 24.8 ± 0.7 | -86.4 ± 0.7 |  |
| CN([BH2-]C1(Br)C=C1)/C=[NH+]/O | 56.3 ± 0.7 | -17.4 ± 0.7 |  |
| BrC1(BNC2NO2)C=C1.C | 88.0 ± 0.8 | -21.1 ± 0.7 | loss of methane |

ClC1C=CCN1.N=C1COC1

| product | barrier (kcal/mol) | reaction energy (kcal/mol) | kind |
|---|---|---|---|
| Cl[C@H]1C[C@H](NC2=COC2)CN1 | 39.2 ± 0.8 | -11.5 ± 0.8 | addition |
| ClC1=CC(NC2COC2)CN1 | 49.8 ± 0.8 | -11.7 ± 0.8 | addition |
| Cl[C@H]1NCC[C@@H]1N=C1COC1 | 54.4 ± 0.8 | -20.4 ± 0.8 | addition |

C=C=NC(=C)F.ClC1(Br)CSC1

| product | barrier (kcal/mol) | reaction energy (kcal/mol) | kind |
|---|---|---|---|
| C=C1/N=C(/F)CCC(Cl)(Br)CS1 | 40.9 ± 2.2 | -55.0 ± 0.8 |  |
| C=C(/N=C(\C)F)[C@H]1SC[C@@]1(Cl)Br | 43.5 ± 0.8 | -43.9 ± 0.8 | addition |
| C=C=[N+]=C(F)CCC(Cl)(Br)C[S-] | 57.5 ± 2.2 | +19.3 ± 2.2 |  |
| C=C(/N=C(/C)F)[C@H]1SC[C@]1(Cl)Br | 67.5 ± 0.8 | -42.4 ± 0.8 | addition |

CC1=C(F)CC1=O

| product | barrier (kcal/mol) | reaction energy (kcal/mol) | kind |
|---|---|---|---|
| C=C(F)C(C)=C=O | 26.5 ± 0.5 | +0.9 ± 0.5 | ring opening |
| C=C1[C@@]2(F)C[C@@]12O | 71.8 ± 0.5 | +54.1 ± 0.5 |  |
| C=C=C(F)CC=O | 76.0 ± 2.1 | +22.2 ± 0.5 |  |
| CC1=C(F)C=C1O | 91.0 ± 0.5 | +51.4 ± 0.5 | [1,3] hydrogen shift |

O=C1CB2C=C=CC1CC2

| product | barrier (kcal/mol) | reaction energy (kcal/mol) | kind |
|---|---|---|---|
| OC1=CB2C=C=CC1CC2 | 75.4 ± 0.7 | +15.5 ± 0.7 | [1,3] hydrogen shift |
| C=C=CC1CCB=CC1=O | 77.7 ± 0.7 | +20.2 ± 0.7 |  |
| C=CB1C=C=CC=C(O)C1 | 79.5 ± 0.8 | +10.5 ± 0.7 |  |
| O=CC12C=C=CB(CC1)C2 | 109.4 ± 0.8 | +26.4 ± 0.7 |  |